Lowest calculated barriers found (electronic energies, gas phase; reactants and products apart; from a machine-learned potential, ±0.03 eV)

reaction, barrier, reaction energy (eV)
CCCC(=O)Cl.FB(F)F -> CCCC(=O)F.FB(F)Cl | 0.87 | 0.52
CCCC(=O)Cl.FB(F)F -> CCCC(F)(Cl)OB(F)F | 1.07 | 0.24
CCCC(=O)Cl.FB(F)F -> Cl.F[B-](F)(F)[O+]=C1CCC1 | 2.84 | 0.71